Calculated barriers (gas phase, electronic energies; closed-shell steps only)

# CC[C@@H](O)[C@H](C)NC
  C=CC(O)CC.CN   barrier 306 ± 2 kJ/mol  (loss of methylamine)
  CC/C=C(/C)NC.O   barrier 312 ± 2 kJ/mol  (loss of water)
  C/C=C/C(C)NC.O   barrier 321 ± 2 kJ/mol  (loss of water)
  C.CCC(O)/C=N\C   barrier 363 ± 9 kJ/mol  (loss of methane)
  CC.CNC(C)C=O   barrier 381 ± 2 kJ/mol  (loss of ethane)